Loss of nitrogen: 4 computed examples (electronic energies, gas phase; closed-shell steps only; ±0.03 eV)

(barrier; eV)
- N=N[C@@](O)(Cl)[C@@H]1CO1 → N#N.[OH2+][C-](Cl)C1CO1: 1.77
- CCN([SiH2]C)C(Br)N=N → CCN(CBr)[SiH2]C.N#N: 1.40
- NOC12CSN1N2 → N#N.NOC1CS1: 2.77
- N=N[C@@](O)(Cl)[C@@H]1CO1 → CO/C=C(/O)Cl.N#N: 2.16